Easiest reactions found, calculated (gas phase, electronic energies; closed-shell steps only; machine-learned potential)

FC(F)(F)c1ccc([C@H]2CC[C@@H](S)CC2)cc1

| product | barrier (kJ/mol) | reaction energy (kJ/mol) | kind |
|---|---|---|---|
| CCC(CCC=S)c1ccc(C(F)(F)F)cc1 | 457 ± 5 | 82 ± 5 |  |

O=C1B[C@@H]2C[C@@]12F

| product | barrier (kJ/mol) | reaction energy (kJ/mol) | kind |
|---|---|---|---|
| [O+]#C[BH-]1C2CC12F | 25 ± 2 | -16 ± 2 | [1,2] shift of a group |
| O=C1BCC=C1F | 140 ± 2 | -108 ± 2 |  |
| BC(=O)C1(F)C=C1 | 151 ± 2 | 101 ± 2 |  |
| C=C(F)/C=[BH-]\C#[O+] | 158 ± 2 | -123 ± 2 |  |